Easiest reactions found, calculated (gas phase, no zero-point energy; relative to separate molecules; from a machine-learned potential)

reaction, barrier, reaction energy (kcal/mol)
CC1=CC(=S)N1.ClCOC1CN1>>C[C@@]1(N2C[C@H]2OCCl)C=C(S)N1,38.9 ± 0.8,-13.9 ± 0.8
CC1=CC(=S)N1.ClCOC1CN1>>C=C(C)NC(=S)N1CC1OCCl,64.0 ± 2.2,-41.0 ± 0.8
C=NC1=NCC[C@@H]2NC[Si@H]12>>CN=C=NCCC1[NH+]2C[Si-]12,52.0 ± 0.7,+20.3 ± 0.7
C=NC1=NCC[C@@H]2NC[Si@H]12>>C=NC1=NCC=C[SiH]1CN,65.5 ± 0.7,-12.2 ± 0.7
C=NC1=NCC[C@@H]2NC[Si@H]12>>C=N/C=N/CC[C@@H]1N2C[Si@@H]12,68.2 ± 0.8,+27.3 ± 0.7